Easiest reactions found, calculated (gas phase, no zero-point energy; products apart; machine-learned potential, ±0.03 eV)

From CC/C(C)=C(/C)N1CSC1=O
→ C=N/C(C)=C(/C)CC.O=C=S: activation energy 1.58 eV   reaction energy 0.34 eV
→ C=S.CC/C(C)=C(/C)N=C=O: activation energy 2.08 eV   reaction energy 0.99 eV